Computed reactant, transition state and product (electronic energies, gas phase; machine-learned potential, ±2 kJ/mol)

C[C@H](S)[C@H]1C[C@@]1(C)F → C[C@@H]1S[C@@H]1C[C@@H](C)F

Reactant (Å):
C 1.24 -1.86 0.40
C 1.49 -0.39 0.09
S 2.07 0.52 1.57
C 0.36 0.37 -0.56
C -0.83 -0.32 -1.23
C -1.01 0.48 0.02
C -1.75 1.77 0.06
F -1.25 -0.26 1.16
H 0.99 -2.40 -0.52
H 2.14 -2.30 0.82
H 0.42 -1.99 1.10
H 2.35 -0.33 -0.58
H 0.94 0.37 2.27
H 0.69 1.29 -1.04
H -1.22 0.08 -2.16
H -0.90 -1.39 -1.11
H -1.55 2.34 -0.85
H -1.44 2.36 0.91
H -2.83 1.59 0.12

Transition state (Å), 268 kJ/mol above it:
C 1.32 -1.96 0.23
C 1.62 -0.51 -0.07
S 2.02 0.53 1.37
C 0.55 0.22 -0.78
C -0.82 -0.18 -1.01
C -0.90 0.51 0.38
C -1.71 1.78 0.42
F -1.36 -0.42 1.30
H 1.10 -2.53 -0.67
H 2.19 -2.41 0.71
H 0.49 -2.05 0.93
H 2.50 -0.41 -0.72
H 0.19 0.79 0.90
H 0.83 1.23 -1.09
H -1.37 0.32 -1.80
H -1.03 -1.23 -0.91
H -1.30 2.49 -0.30
H -1.66 2.22 1.41
H -2.75 1.57 0.17

Product (Å), at -56 kJ/mol:
C 1.69 -2.16 -0.50
C 1.78 -0.67 -0.70
S 2.04 0.39 0.76
C 0.65 0.24 -0.40
C -0.67 -0.27 0.12
C -1.37 0.74 1.01
C -1.69 2.06 0.34
F -2.57 0.16 1.42
H 1.15 -2.62 -1.33
H 2.69 -2.59 -0.47
H 1.19 -2.41 0.43
H 2.39 -0.37 -1.53
H -0.78 0.90 1.91
H 0.57 1.09 -1.06
H -1.33 -0.49 -0.73
H -0.53 -1.18 0.69
H -0.78 2.60 0.11
H -2.30 2.67 1.00
H -2.24 1.89 -0.59

Changing bonds at start, saddle and product (Å; atoms numbered as listed): S3–H13 1.34, 1.90, 3.09; C4–C6 1.49, 1.89, 2.51; S3–C4 2.74, 2.62, 1.83; C6–H13 2.98, 1.25, 1.09


CC(NC#N)ON → C=CON.N=C=N

Reactant (Å):
C -0.09 0.04 -1.73
C 0.42 -0.18 -0.33
N -0.43 -1.10 0.41
C -1.74 -0.82 0.46
N -2.88 -0.60 0.46
O 0.49 1.10 0.28
N 1.03 0.94 1.60
H -1.09 0.47 -1.70
H 0.58 0.73 -2.25
H -0.12 -0.90 -2.27
H 1.41 -0.63 -0.32
H -0.04 -1.32 1.32
H 1.86 1.53 1.59
H 0.35 1.41 2.19

Transition state (Å), 213 kJ/mol above it:
C -0.28 -0.06 -1.70
C 0.67 -0.04 -0.68
N -0.70 -0.58 1.52
C -1.71 -0.37 0.77
N -2.47 -0.05 -0.09
O 1.03 1.10 -0.16
N 1.76 0.88 1.07
H -1.39 -0.10 -1.06
H -0.41 0.88 -2.23
H -0.27 -0.95 -2.32
H 1.17 -0.92 -0.29
H -0.64 -1.54 1.83
H 2.00 1.83 1.33
H 1.00 0.57 1.70

Product (Å), at 97 kJ/mol:
C 0.10 -0.04 -2.24
C 0.84 -0.12 -1.13
N -1.09 -0.14 2.31
C -1.67 -0.15 1.23
N -2.30 0.01 0.20
O 0.86 0.89 -0.22
N 1.66 0.52 0.91
H -1.83 -0.20 -0.67
H -0.48 0.84 -2.47
H 0.12 -0.86 -2.94
H 1.45 -0.97 -0.86
H -1.14 -0.99 2.86
H 2.25 1.34 1.04
H 0.98 0.53 1.68

Changing bonds at start, saddle and product (Å; atoms numbered as listed): C1–H8 1.09, 1.28, 2.49; C2–N3 1.46, 2.64, 3.95; N5–H8 3.01, 1.45, 1.01